[1,3] hydrogen shift: 10 computed examples (gas phase, electronic energies; closed-shell steps only; from a machine-learned potential)

(barrier; eV)
- C=CC=[N+]=[SiH-] → C=C[C]N=[SiH2]: 1.44 ± 0.02
- C/N=C(/N)C(=O)OC → CNC(=N)C(=O)OC: 1.98 ± 0.02
- NC=C=C(F)CF → N=C/C=C(\F)CF: 2.01 ± 0.02
- CCN1CCC(Cl)C(N)=N1 → CCN1CCC(Cl)C(=N)N1: 2.24 ± 0.03
- C=C(N)C(C)(N)SCC → CCSC(C)(N)C(C)=N: 2.88 ± 0.03
- C[C@@]1(N)C=N[C@H]1CN → CC1(N)C=N[C-]1C[NH3+]: 2.96 ± 0.02
- CCC1=N[SiH2]N=C(CO)O1 → C/C=C1\N[SiH2]N=C(CO)O1: 3.30 ± 0.03
- NC1=NCCCC1 → [NH3+]C1=CCCC[N-]1: 3.33 ± 0.02
- CC/C(=C/C#N)CBr → CC/C(=C\Br)CC#N: 3.60 ± 0.02
- C=C(C)N1C=N[C@@](C)(F)[Si@H]1C → C=C([CH2-])[NH+]1C=NC(C)(F)[SiH]1C: 3.69 ± 0.03